Calculated relative energies of isomers, kcal/mol (gas phase, electronic energies; best shapes found; machine-learned potential, ±0.6 kcal/mol)

CC1OCN=C1N  0
CC1=NCOC1N  4
C=NC(C)(N)C=O  17
C=N[C@]1(C)N[C@H]1O  34

CP1COCC1(N)CNN  0
C=P1(C)OCC1(N)CNN  16
CPCOCC(=N)CNN  16

CCC(=O)OCCCl  0
C/C=C(/O)OCCCl  28
OC1(OCCCl)CC1  38

CCCC(C)CNC=O  0
CC[C@H]1OCNC[C@@H]1C  12
C=NC[C@H](C)[C@H](O)CC  23
C=NCOC(CC)CC  33